Calculated relative energies of isomers, kcal/mol (gas phase, no zero-point energy; best shapes found)

CC1CNN=C1C(=O)C(N)=S  0
CC1CN=[NH+]/C1=C(/[O-])C(N)=S  5 ± 1
CC1CNN=C1C(=O)C(=N)S  9 ± 1
C=[NH+][N-]/C(=C/C)C(=O)C(N)=S  39 ± 1
CC1=C(C(=O)C(N)[S-])N=[NH+]C1  57 ± 2

CS(=O)(=O)c1cnc[nH]1  0
CS(=O)(=O)C1C=NC=N1  17 ± 1
CC1N=CC(=S(=O)=O)N1  31 ± 1
C=S(=O)(O)c1cnc[nH]1  47 ± 1

CC(=O)/N=C/C(C)CS  0
CC(/C=N/CC=O)CS  15 ± 1
CC(CS)C/N=C\C=O  20 ± 1
C[C@@H](/C=N/[C@@H]1CO1)CS  32 ± 1

CC/C=C(\F)CCC(=O)O  0
CCC(=O)C(F)CCC=O  12 ± 1
CCC1=C(F)CCC(O)O1  15 ± 1
CC/C(F)=C(/CC)OC=O  17 ± 1
CC/C(O)=C(\F)CCC=O  21 ± 1
CC=C=C(F)CCC(O)O  43 ± 1